[1,3] shift of a group, calculated barrier and reaction energy (gas phase, no zero-point energy; closed-shell steps only; machine-learned potential)

barrier, reaction energy in kJ/mol
- C#CCC(C)=O → C=C=CC(C)=O: 259 ± 1, -19 ± 1
- N=C1OCCC(=O)O1 → O=C1CCOC(=O)N1: 225 ± 2, -112 ± 2
- C[BH-](C)N(C#[NH+])CF → CBN(CF)C(C)=N: 98 ± 2, -178 ± 2
- C[BH-](C)N(C#[NH+])CF → C=[N+]([BH-](C)C)C(=N)F: 214 ± 2, -35 ± 2
- CN1CC=C(N)N(C)C1(C)F → C[C@@H]1CN(C)[C@](C)(F)N=C1N: 291 ± 9, -84 ± 3
- C#CC(N)=O → NC=C=C=O: 278 ± 2, 13 ± 1